Easiest reactions found, calculated (electronic energies, gas phase; reactants and products apart; machine-learned potential)

CCN=O.NC1=CC=NC1

| product | reaction energy (kJ/mol) | barrier (kJ/mol) |
|---|---|---|
| C/C=N/O[C@H]1C=NC[C@@H]1N | -85 ± 3 | 152 ± 3 |
| NC1(CCN=O)C=CNC1 | -30 ± 3 | 252 ± 3 |

* * *

CCC[Si@H](C)[C@H](C)Cl

| product | reaction energy (kJ/mol) | barrier (kJ/mol) |
|---|---|---|
| CCC[Si](C)(Cl)CC | -175 ± 2 | 208 ± 2 |
| C=C[SiH](C)CCC.Cl | +82 ± 2 | 229 ± 2 |
| CCC[C@H](C)[Si@H](C)Cl | -130 ± 2 | 229 ± 2 |
| C/C=[Si](/C)CCC.Cl | +162 ± 2 | 310 ± 9 |
| C=[SiH]C(C)Cl.CCC | +223 ± 2 | 401 ± 2 |
| C/[SiH]=C(/C)Cl.CCC | +207 ± 2 | 415 ± 2 |

* * *

NSC(=C=O)C#CS

| product | reaction energy (kJ/mol) | barrier (kJ/mol) |
|---|---|---|
| NSC1=C(C=S)C1=O | +8 ± 2 | 173 ± 2 |
| NC(S)=C=C1SC1=O | -12 ± 2 | 204 ± 2 |
| NSC1=C(O)C1=C=S | +149 ± 2 | 235 ± 2 |